[R]CF with trimethylphosphine: calculated barriers for 5 substituents R (gas phase, electronic energies; relative to separate molecules; closed-shell steps only; lowest routes found; machine-learned potential, ±0.6 kcal/mol)

R = formyl: CP(C)C.O=CCF → CP(C)(C)(F)CC=O

| R | barrier (kcal/mol) | reaction energy (kcal/mol) |
|---|---|---|
| fluoromethyl | 61.3 | -22.2 |
| formyl | 46.4 | -25.1 |
| silyl | 52.4 | -30.5 |
| nitro | 48.6 | -28.1 |
| hydroxymethyl | 35.5 | -21.7 |